Easiest computed reactions found for c1ccc(C2CO2)nc1, by partner (gas phase, no zero-point energy; relative to separate molecules; ±4 kJ/mol)

| partner | products | barrier (kJ/mol) | reaction energy (kJ/mol) |
|---|---|---|---|
| formonitrile oxide | [O-]/N=C\[n+]1ccccc1C1CO1 | 67 | 9 |
| dimethylborane | CB(C)[C@H]1C=CC=N[C@@H]1[C@H]1CO1 | 107 | 7 |
| borane | B[C@H]1C=CCN=C1[C@H]1CO1 | 116 | -18 |
| cyclopentadiene | C1=C[C@H]2[C@@H](C1)[C@H]1C=C[C@]2([C@@H]2CO2)N=C1 | 123 | -5 |
| methyl azide | CN1N=N[C@H]2C=NC([C@@H]3CO3)=C[C@H]21 | 132 | 24 |
| hydroxyborane | OBOCCc1ccccn1 | 140 | -313 |
| nitrone | CN(O)Cc1cccnc1C1CO1 | 150 | -85 |
| hydrogen cyanide | C1=C[C@H]2C=N[C@@H]1N=C2[C@H]1CO1 | 162 | 62 |
| ethanol | CCOCC(O)c1ccccn1 | 191 | -128 |
| 2-methoxybutadiene | C/C=C(\Cc1ccnc(C2CO2)c1)OC | 198 | -98 |